Easiest reactions found, calculated (gas phase, electronic energies; products apart; ±2 kJ/mol)

# C[BH2-]/[O+]=C/B(O)O

| product | barrier (kJ/mol) | reaction energy (kJ/mol) | kind |
|---|---|---|---|
| CBOCB(O)O | 83 | -194 | [1,3] hydrogen shift |
| BOC(C)B(O)O | 122 | -152 | [1,3] shift of a group |
| C[BH2-][OH+]C1OB1O | 231 | +157 |  |
| B[O+]=C=[B-](O)O.C | 259 | +210 | loss of methane |